Calculated reactions, lowest barriers found (gas phase, electronic energies; products apart; from a machine-learned potential, ±3 kJ/mol)

Reactions of C[C@]1(N)O[C@@H](F)CSN1C=N

| product | barrier (kJ/mol) | reaction energy (kJ/mol) | kind |
|---|---|---|---|
| CC(=N)OC(F)CS/N=C/N | 107 | -7 |  |
| C[C@@](N)(/N=C\N)O[C@@H](F)C=S | 214 | 14 |  |
| C#N.C[C@@]1(N)NSC[C@H](F)O1 | 275 | 40 | loss of hydrogen cyanide |
| C[C@@](N)(NC=N)O[C@@H](F)C=S | 302 | 20 |  |